Computed reactions and their energies (gas phase, no zero-point energy; reactants and products apart; closed-shell steps only; machine-learned potential, ±0.6 kcal/mol)

# CCC(C)(P)N(C)NC

| product | reaction energy (kcal/mol) | kind |
|---|---|---|
| C=N.CCC(C)(P)NC | -1.9 |  |

# CC(C)C(C)(CO)C(=O)CO

| product | reaction energy (kcal/mol) | kind |
|---|---|---|
| C/C(=C(\O)CO)C(C)C.C=O | 31.4 | loss of formaldehyde |
| CC(C)[C@](C)(CO)[C@]1(O)CO1 | 18.5 |  |
| CC(C)[C@]1(C)C(=O)C[C@H]1O.O | 11.4 | loss of water |
| C=O.CC(C)C(C)C(=O)CO | 17.5 | loss of formaldehyde |
| CC(C)C(C)(O)CC(=O)CO | -6.9 |  |
| C=O.CC(C)C(C)(C=O)CO | 26.2 | loss of formaldehyde |

# [S-]C1=CC[NH+]=C1

| product | reaction energy (kcal/mol) | kind |
|---|---|---|
| C=CC(=S)C=N | -4.3 | ring opening |
| SC1=CCN[C]1 | 14.0 | [1,3] hydrogen shift |

# CC(C=N)CS.CC1=CPOO1

| product | reaction energy (kcal/mol) | kind |
|---|---|---|
| CC1=CP([C@H](N)[C@H](C)CS)OO1 | -25.2 | addition |

# COC#CC(O)Br

| product | reaction energy (kcal/mol) | kind |
|---|---|---|
| Br.COC#CC=O | 8.9 | loss of hydrogen bromide |
| COC(O)=C=CBr | -9.5 | [1,3] shift of a group |
| CO/C(Br)=C/C=O | -32.8 |  |
| C#COC.O=CBr | 11.4 |  |

# C=CN/C(=C/Cl)CCO

| product | reaction energy (kcal/mol) | kind |
|---|---|---|
| C=C/N=C(/CCl)CCO | -0.9 | [1,3] hydrogen shift |
| C/C=N/C(=C/Cl)CCO | -3.0 | [1,3] hydrogen shift |
| C=CN/C(C=C)=C/Cl.O | 10.9 | loss of water |
| C#C.N=C(CCl)CCO | 30.6 | loss of acetylene |
| CC=N.OCC=C=CCl | 34.8 |  |
| OCC[C@H]1N=CC[C@H]1Cl | -21.3 |  |
| OCCC1=NCCC1Cl | -25.0 |  |
| CC=N.OCCC#CCl | 38.4 |  |

# COC1=C(N)CC1N

| product | reaction energy (kcal/mol) | kind |
|---|---|---|
| C=C(N)/C(=C/N)OC | -11.1 | ring opening |
| CO/C(C=N)=C(/C)N | -15.5 |  |
| COC(=C=N)C(C)N | 6.2 |  |

# C=C=CC#CF.NCC#CS

| product | reaction energy (kcal/mol) | kind |
|---|---|---|
| C=CC(C#CF)C(=C=S)CN | -47.4 | addition |